Loss of acetaldehyde: 12 computed examples (gas phase, electronic energies; products apart; closed-shell steps only; machine-learned potential)

(barrier, reaction energy; kJ/mol)
C=N[C@H](CC)O[C@H](C)O>>C=NC(O)CC.CC=O  198 ± 3  +57 ± 3
C[C@H](O)O[C@H](C=S)C(C)(C)C>>CC(C)(C)C(O)C=S.CC=O  199 ± 3  +44 ± 3
C=COC(C)CC#CCC>>C/C=C/C#CCC.CC=O  200 ± 2  +24 ± 2
C=C=C=C(Cl)C(C)O>>C=CC#CCl.CC=O  201 ± 2  +59 ± 2
C=COCC(CC)CO>>C=C(CC)CO.CC=O  214 ± 2  +23 ± 2
C=CC(=C=CCl)OCC>>C=CC#CCCl.CC=O  224 ± 3  +38 ± 3
CC/C(=N\C)OC(C)S>>CC/C(S)=N\C.CC=O  279 ± 3  +73 ± 3
CC(=O)C(C)(C)CS>>CC(C)=CS.CC=O  314 ± 9  +110 ± 2
CC(=O)N(CN)CF>>CC=O.N/C=N\CF  319 ± 2  +117 ± 2
CCOC(C)C1OCCO1>>CC=O.CCOC(C)C=O  343 ± 2  +36 ± 2
C=C=C=C(Cl)C(C)O>>C=C=C=CCl.CC=O  348 ± 2  +73 ± 2
CC(=O)C(Cl)=C=CC=N>>CC=O.N=C=CC#CCl  370 ± 3  +170 ± 3